Calculated reaction energies (electronic energies, gas phase; relative to separate molecules; ±2 kcal/mol)

O=NC(=O)CS.S=C1C=CPC1
* O=C(CS)N1O[PH]12C=CC(=S)C2, ΔE = -35.0 kcal/mol  ([2+1] cycloaddition)
* O=NC(O)(CS)SC1=CC=[PH]=C1, ΔE = -17.9 kcal/mol  (addition)
* O=N[C@@]1(CS)O[C@H]2C=C(CP2)S1, ΔE = 22.6 kcal/mol  ([4+2] cycloaddition)